Isomers, calculated energies in kJ/mol (gas phase, electronic energies; best shapes found; machine-learned potential)

| isomer | energy |
|---|---|
| C=C[C@@H](C)[C@@H](F)C#CC | 0 |
| C=CC(C)C(F)=C=CC | 12 ± 3 |
| CC#CC1(F)[C@H](C)[C@H]1C | 21 ± 3 |
| C=C=C=C(F)C(C)CC | 32 ± 3 |
| CC(F)=C=C1[C@H](C)[C@H]1C | 60 ± 3 |
| CC1=C(F)C12[C@H](C)[C@H]2C | 152 ± 3 |

| isomer | energy |
|---|---|
| O=C(S)C1OC1=O | 0 |
| O=C1CC(=S)OO1 | 117 ± 2 |
| O=c1cc(S)oo1 | 126 ± 2 |

| isomer | energy |
|---|---|
| F[C@@H]1/C=N\CC[C@@H]([SiH3])S[SiH2]1 | 0 |
| F[C@]1([SiH3])C=NCC[C@@H]([SiH3])S1 | 102 ± 3 |
| FC1([SiH3])CNCC=C([SiH3])S1 | 115 ± 3 |
| F/C([SiH3])=C/NCCC([SiH3])=S | 175 ± 3 |
| FC([SiH3])(S)/C=N\C/C=C/[SiH3] | 186 ± 3 |

| isomer | energy |
|---|---|
| CC1=NOPN1 | 0 |
| CC1=NO[PH]1=N | 104 ± 2 |
| C/C(N=P)=N/O | 144 ± 2 |
| CC12[NH+]=[PH]1N2[O-] | 162 ± 2 |
| CC(=N)PN=O | 203 ± 9 |
| CC1(N=O)NP1 | 207 ± 2 |
| CC12NP1N2O | 232 ± 2 |
| CC1(N[O-])[NH+]=P1 | 252 ± 9 |

| isomer | energy |
|---|---|
| B/C=C\CC=C(C)C | 0 |
| BC(C)(C)/C=C/C=C | 43 ± 2 |
| CC(C)BC1C=CC1 | 56 ± 2 |
| BC(C)(C)C1C=CC1 | 97 ± 2 |

| isomer | energy |
|---|---|
| C/C=C\C(=O)NC(C)=O | 0 |
| C=CC(C=N)OC(C)=O | 106 ± 3 |
| C=CC(C=O)OC(C)=N | 138 ± 3 |
| C=C[C@H]1O[C@@H]1NC(C)=O | 150 ± 3 |
| C=C[C@H]1O[C@@H]1/N=C(\C)O | 190 ± 3 |
| C=C[C@H]1O[C@@H]1NC(=C)O | 242 ± 3 |